Isomers, calculated energies in eV (gas phase, no zero-point energy; best shapes found; ±0.02 eV)

C=C/C(Br)=C(/F)C#N  0.00
N#CC1=C(Br)C(F)C1  0.09
N#CC1(F)CC=C1Br  0.33

C#C/N=C\C=C\N  0.00
NC1C=C=NC=C1  0.54
C=C=NC=C=CN  0.58
C#CN[C]/C=C/N  1.63

CCC(=C=O)SCOC(C)=O  0.00
C=C1SCOC(C)(C)OC1=O  0.11
C=C(C)OCSC(=C)C(=O)O  0.42

C=CN=C=C=C=NC(C)=C=O  0.00
CC#CO/C(C#N)=C1\CC=N1  0.58
C=CN=C=C(C#N)OC#CC  0.82
CC#COC1=C=NCC2N=C12  3.45

C/N=C(C)/C(N)=N\O  0.00
CN/C(C)=C(/N)N=O  0.45
C/N=C(\C)C(N)N=O  0.86
C=N[C@@]1(C)[C@@H](N)N1O  1.23
C=N[C@@]1(C)[C@H](N)N1O  1.28

N/C=C\C=C\F  0.00
N=C/C=C/CF  0.01
N=CC/C=C/F  0.14
C=CC(F)C=N  0.15
N=C[C@@H]1C[C@H]1F  0.37

CC1CC(=O)N(O)C1  0.00
C=C(C)CC(=O)NO  0.62
C=C(C)C/C(O)=N/O  0.71
CC1C=C(O)N(O)C1  0.97
C=C(O)N(O)/C=C/C  1.77

COCC(=O)CSC  0.00
COCC1(O)CSC1  0.24
CO/C=C(/O)CSC  0.40
COC/C(O)=C\SC  0.50

N=C(CP)CCO  0.00
N/C(=C\CO)CP  0.20
NC1(CCO)CP1  0.27

N=C/C=C/CN  0.00
N=C[C@@H]1C[C@@H]1N  0.29
N/C=C\C1CN1  0.55
N=CCC1CN1  0.60
NC=C=CCN  0.83
NCC1C=CN1  0.87
N=C/C=[C-]/C[NH3+]  2.93